Computed reactant, transition state and product (gas phase, electronic energies; ±0.6 kcal/mol)

CC1CSC=C1CN → CC(C)=C(C=S)CN

19
reactant, positions in Å
C -0.923 -1.727 -0.347
C -0.721 -0.427 0.431
C -0.513 -0.681 1.927
S 1.279 -0.923 2.176
C 1.600 0.039 0.746
C 0.539 0.268 -0.036
C 0.570 1.052 -1.308
N -0.358 2.183 -1.222
H -1.844 -2.222 -0.040
H -0.985 -1.536 -1.417
H -0.088 -2.405 -0.167
H -1.585 0.222 0.289
H -1.044 -1.560 2.285
H -0.813 0.186 2.516
H 2.609 0.373 0.553
H 0.233 0.419 -2.132
H 1.604 1.342 -1.524
H -0.391 2.680 -2.101
H -0.031 2.838 -0.524

19
transition state, 70.8 kcal/mol above the reactant
C -1.088 -1.542 -0.539
C -0.549 -0.537 0.441
C -0.859 -0.659 1.820
S 1.774 -0.636 2.478
C 1.675 0.137 0.979
C 0.597 0.265 0.118
C 0.720 0.904 -1.231
N -0.333 1.913 -1.397
H -1.999 -2.009 -0.169
H -1.296 -1.080 -1.500
H -0.333 -2.316 -0.681
H -1.586 0.064 0.928
H -1.475 -1.473 2.179
H -0.576 0.126 2.497
H 2.618 0.503 0.575
H 0.585 0.170 -2.031
H 1.734 1.303 -1.335
H -0.270 2.344 -2.310
H -0.199 2.649 -0.715

19
product, 18.2 kcal/mol relative to the reactant
C -1.645 -0.721 -0.640
C -0.596 -0.534 0.412
C -1.000 -1.016 1.770
S 1.744 0.113 2.709
C 1.657 0.321 1.089
C 0.611 0.030 0.126
C 0.944 0.459 -1.288
N 0.267 1.717 -1.616
H -2.580 -0.285 -0.285
H -1.401 -0.262 -1.590
H -1.835 -1.789 -0.779
H -1.966 -1.515 1.717
H -0.260 -1.695 2.192
H -1.065 -0.185 2.474
H 2.534 0.771 0.623
H 0.616 -0.295 -2.001
H 2.033 0.520 -1.379
H 0.590 2.071 -2.507
H 0.492 2.419 -0.922

Bond lengths, start to saddle to product (Å; atoms in order): C2–H12 1.09, 1.29, 2.13; C3–S4 1.82, 2.71, 3.11; C3–H12 2.16, 1.36, 1.09